Calculated reaction energies (electronic energies, gas phase; products apart; ±3 kJ/mol)

reactant: ClC[C@H]1CC[C@@H]1O[C@H:2]([CH3:1])[Cl:3]
product: ClC[C@H]1CC[C@@H]1O[CH:2]=[CH2:1].[ClH:3]
bonds: broken C1–H4, C2–Cl3; formed Cl3–H4
reaction energy: 89 kJ/mol

reactant: C[C@H](Cl)O[C@H]1CC[C@@H:1]1[CH2:2][Cl:3]
product: C[C@H](Cl)O[C@H]1CC[C:1]1=[CH2:2].[ClH:3]
bonds: broken C1–H4, C2–Cl3; formed Cl3–H4
reaction energy: 90 kJ/mol

reactant: C[C@H](Cl)O[C@H:1]1CC[C@@H:2]1[CH2:3][Cl:4]
product: C[C@H](Cl)O[C@H:1]1CC[C@H:2]([Cl:4])[CH2:3]1
bonds: broken C1–C2, C3–Cl4; formed C1–C3, C2–Cl4
reaction energy: -77 kJ/mol